Easiest reactions found, calculated (gas phase, electronic energies; products apart; closed-shell steps only)

Start: CC[C@H](F)[C@H](S)B(C)S

| product | reaction energy (kJ/mol) | barrier (kJ/mol) |
|---|---|---|
| CC[C@H](F)[C@@H](C)B(S)S | -68 ± 3 | 201 ± 3 |
| CCC(F)CSB(C)S | -70 ± 3 | 208 ± 3 |
| CBS.CCC(F)C=S | 143 ± 3 | 211 ± 3 |
| CC/C=C(\S)B(C)S.F | 42 ± 3 | 232 ± 3 |
| C/C=C/C(S)B(C)S.F | 61 ± 3 | 244 ± 3 |

Start: C=NC(=O)C(=S)CC(C)NC

| product | reaction energy (kJ/mol) | barrier (kJ/mol) |
|---|---|---|
| C=N[C@]1(O)C(=S)C[C@@H](C)N1C | -25 ± 3 | 112 ± 3 |
| C=CNC.C=NC(=O)C(=C)S | 96 ± 3 | 156 ± 3 |
| C#N.CNC(C)CC(S)=C=O | 65 ± 3 | 199 ± 3 |

Start: CNC(CCCC=S)N=O

| product | reaction energy (kJ/mol) | barrier (kJ/mol) |
|---|---|---|
| CN/C=[N+](\[O-])CCCC=S | -46 ± 3 | 161 ± 3 |
| CN/C(CCCC=[SH+])=N\[O-] | 124 ± 9 | 174 ± 9 |
| CNC(CC/C=C/S)N=O | -3 ± 3 | 245 ± 3 |
| C/N=C\N=O.CCCC=S | 94 ± 9 | 461 ± 3 |

Start: OOCC(F)F

| product | reaction energy (kJ/mol) | barrier (kJ/mol) |
|---|---|---|
| O.O=CC(F)F | -211 ± 2 | 219 ± 9 |
| F.OO/C=C/F | 98 ± 2 | 305 ± 2 |
| [O-][OH+]CC(F)F | 179 ± 2 | 340 ± 2 |